[1,4] shift of a group, calculated barrier and reaction energy (gas phase, electronic energies; closed-shell steps only; machine-learned potential)

(barrier, reaction energy; kcal/mol)
C=NC/C(CC=O)=C(\C)N=O | C=NCC(=C)/C(C)=[N+](/[O-])C=O | 28.1 ± 0.8 | 0.1 ± 0.8
[O-]C1=NC[NH+]=C1SCF | FCOC1=NCNC1=S | 40.9 ± 0.6 | -20.7 ± 0.6
C[N+](=C=C([O-])F)C#N | COC(F)=C=NC#N | 58.5 ± 2.1 | 10.8 ± 0.6
CCC(=N)NSC | CC/C(NC)=[NH+]/[S-] | 63.7 ± 0.5 | 3.9 ± 0.5